Calculated start, saddle point and product (gas phase, electronic energies; from a machine-learned potential, ±0.6 kcal/mol)

CCCCCOC(C)=S → C=CCCC.CC(=O)S

23
reactant, positions in Å
C -2.881 0.262 2.320
C -1.548 0.241 1.587
C -1.724 0.429 0.084
C -0.415 0.515 -0.693
C 0.360 -0.784 -0.644
O 1.519 -0.723 -1.497
C 2.657 -0.226 -1.020
C 3.710 -0.279 -2.083
S 2.901 0.338 0.493
H -3.536 -0.529 1.955
H -3.393 1.212 2.166
H -2.752 0.121 3.392
H -0.897 1.028 1.974
H -1.040 -0.704 1.791
H -2.295 1.344 -0.089
H -2.333 -0.390 -0.311
H 0.207 1.314 -0.288
H -0.618 0.752 -1.739
H -0.228 -1.604 -1.054
H 0.686 -1.028 0.363
H 3.920 -1.322 -2.321
H 3.339 0.198 -2.989
H 4.616 0.209 -1.745

23
transition state, 46 kcal/mol above the reactant
C -2.290 0.099 2.636
C -1.291 -0.205 1.529
C -1.736 0.394 0.202
C -0.771 0.165 -0.957
C -0.180 -1.091 -1.162
O 1.827 -0.994 -0.856
C 2.379 0.126 -0.922
C 3.583 0.276 -1.814
S 1.786 1.504 -0.098
H -3.267 -0.328 2.405
H -2.419 1.175 2.761
H -1.963 -0.311 3.590
H -0.305 0.189 1.785
H -1.180 -1.287 1.439
H -1.856 1.472 0.329
H -2.722 0.004 -0.065
H 0.229 0.801 -0.593
H -1.034 0.688 -1.874
H 0.080 -1.423 -2.155
H -0.216 -1.855 -0.404
H 4.018 -0.699 -2.019
H 3.266 0.733 -2.752
H 4.316 0.936 -1.354

23
product, +11 kcal/mol relative to the reactant
C -2.698 -0.002 2.777
C -1.891 -0.458 1.571
C -2.309 0.268 0.302
C -1.575 -0.131 -0.944
C -0.610 -1.047 -1.024
O 2.751 -0.914 -1.663
C 3.194 0.189 -1.478
C 4.630 0.568 -1.725
S 2.193 1.554 -0.908
H -3.762 -0.188 2.625
H -2.570 1.065 2.954
H -2.395 -0.530 3.680
H -0.827 -0.290 1.753
H -2.015 -1.533 1.428
H -2.191 1.348 0.445
H -3.381 0.119 0.137
H 1.055 0.844 -0.901
H -1.875 0.385 -1.850
H -0.126 -1.272 -1.963
H -0.265 -1.595 -0.159
H 5.241 -0.329 -1.707
H 4.699 1.029 -2.710
H 4.982 1.287 -0.989

Bond lengths, start to saddle to product (Å; atoms in order): C4–H17 1.09, 1.24, 2.81; C5–O6 1.44, 2.03, 3.42; S9–H17 2.97, 1.78, 1.34